Calculated start, saddle point and product (electronic energies, gas phase; machine-learned potential, ±0.02 eV)

C=C1C[C@@H](CC)[C@@H](C)C1 → C=CC(CC)CC(=C)C

25
reactant, positions in Å
C -3.208 -0.050 -0.861
C -1.967 -0.256 -0.422
C -1.536 -0.299 1.026
C -0.056 0.098 0.978
C 0.093 1.612 0.887
C 0.420 -0.636 -0.293
C 1.780 -0.232 -0.839
C 2.917 -0.507 0.134
C -0.735 -0.430 -1.286
H -3.437 -0.029 -1.918
H -4.027 0.105 -0.173
H -2.142 0.342 1.666
H -1.624 -1.324 1.399
H 0.477 -0.262 1.859
H -0.432 2.005 0.014
H 1.137 1.916 0.818
H -0.337 2.085 1.770
H 0.460 -1.702 -0.040
H 1.763 0.826 -1.107
H 1.957 -0.778 -1.769
H 2.950 -1.564 0.399
H 2.793 0.059 1.058
H 3.883 -0.240 -0.293
H -0.831 -1.261 -1.985
H -0.564 0.471 -1.881

25
transition state, 2.89 eV above the reactant
C -2.426 0.919 -0.560
C -1.943 -0.396 -0.364
C -1.842 -0.826 0.950
C -0.003 0.095 0.991
C -0.146 1.486 0.822
C 0.458 -0.750 -0.200
C 1.740 -0.276 -0.874
C 2.946 -0.298 0.053
C -0.747 -0.821 -1.188
H -2.396 1.328 -1.565
H -3.296 1.222 0.014
H -2.493 -0.399 1.705
H -1.460 -1.815 1.174
H 0.201 -0.273 1.988
H -1.435 1.502 0.085
H 0.347 1.966 -0.016
H -0.240 2.108 1.704
H 0.641 -1.760 0.177
H 1.593 0.732 -1.269
H 1.927 -0.917 -1.739
H 3.112 -1.301 0.448
H 2.794 0.371 0.900
H 3.852 0.012 -0.465
H -0.846 -1.825 -1.603
H -0.605 -0.136 -2.026

25
product, 0.81 eV relative to the reactant
C -2.855 0.724 -0.087
C -2.025 -0.524 -0.149
C -2.405 -1.658 0.444
C 0.391 0.851 0.903
C 1.066 1.999 0.836
C 0.525 -0.327 -0.023
C 1.783 -0.315 -0.888
C 3.071 -0.529 -0.103
C -0.728 -0.447 -0.916
H -3.180 1.007 -1.089
H -3.736 0.587 0.537
H -3.324 -1.716 1.012
H -1.808 -2.557 0.371
H -0.364 0.742 1.675
H -2.271 1.559 0.302
H 1.835 2.175 0.096
H 0.861 2.799 1.532
H 0.549 -1.227 0.602
H 1.828 0.620 -1.451
H 1.685 -1.108 -1.633
H 3.046 -1.488 0.416
H 3.221 0.247 0.643
H 3.935 -0.533 -0.767
H -0.615 -1.342 -1.531
H -0.749 0.411 -1.593

Changing bonds at start, saddle and product (Å; atoms numbered as listed): C3–C4 1.53, 2.06, 3.78; C5–H15 1.09, 1.49, 3.41; C1–H15 3.56, 1.32, 1.09


C/N=C(/OC)OCCF → C=CF.CNC(=O)OC

19
reactant, positions in Å
C 0.092 1.572 -2.203
N 0.571 0.321 -1.643
C 0.448 0.122 -0.407
O 0.852 -1.012 0.192
C 1.412 -1.985 -0.693
O -0.073 1.006 0.469
C -0.369 0.577 1.797
C -1.614 -0.264 1.863
F -2.719 0.498 1.528
H 0.940 2.145 -2.576
H -0.461 2.188 -1.494
H -0.550 1.350 -3.053
H 1.671 -2.829 -0.063
H 0.683 -2.270 -1.448
H 2.292 -1.583 -1.188
H 0.469 0.027 2.224
H -0.521 1.498 2.354
H -1.753 -0.633 2.880
H -1.561 -1.104 1.174

19
transition state, 2.32 eV above the reactant
C -0.340 1.266 -1.591
N 0.187 0.019 -1.025
C 0.962 0.182 0.048
O 1.664 -0.885 0.476
C 1.789 -1.986 -0.427
O 0.884 1.142 0.847
C -0.861 0.656 1.808
C -1.683 0.002 0.888
F -2.683 0.762 0.331
H 0.424 1.714 -2.224
H -0.631 1.995 -0.835
H -1.199 1.023 -2.209
H 2.489 -2.665 0.048
H 0.831 -2.475 -0.581
H 2.173 -1.654 -1.388
H -0.287 0.068 2.504
H -1.002 1.704 2.018
H -2.036 -0.996 1.129
H -0.870 -0.247 -0.103

19
product, -0.21 eV relative to the reactant
C -0.373 1.706 -1.607
N 0.360 0.517 -1.212
C 1.252 0.627 -0.189
O 1.809 -0.523 0.258
C 1.458 -1.756 -0.352
O 1.578 1.677 0.308
C -0.938 -0.047 2.140
C -1.889 -0.653 1.452
F -2.352 -0.149 0.289
H 0.330 2.514 -1.781
H -1.085 2.020 -0.845
H -0.908 1.489 -2.528
H 2.075 -2.508 0.128
H 0.408 -2.000 -0.173
H 1.665 -1.742 -1.420
H -0.596 -0.494 3.059
H -0.493 0.880 1.810
H -2.385 -1.575 1.716
H -0.109 -0.360 -1.341

Changing bonds at start, saddle and product (Å; atoms numbered as listed): O6–C7 1.43, 2.05, 3.56; C8–H19 1.09, 1.31, 3.33; N2–H19 3.81, 1.43, 1.00